Easiest calculated reactions found for C=C=CO, by partner (electronic energies, gas phase; reactants and products apart; machine-learned potential)

| partner | products | barrier (kJ/mol) | reaction energy (kJ/mol) |
|---|---|---|---|
| 1-methoxybutadiene | COC1C=CC/C(=C/O)C1 | 77 ± 2 | -229 ± 2 |
| methanethiol | C=CC=O.CS | 82 ± 2 | -103 ± 2 |
| ozone | C=C1OOOC1O | 7 ± 1 | -317 ± 1 |
| cyclopentadiene | O/C=C1/C[C@H]2C=C[C@@H]1C2 | 68 ± 2 | -176 ± 2 |
| vinyl alcohol | C=CC=O.CC=O | 94 ± 1 | -142 ± 1 |
| acetic acid | C=C(C=O)C(C)(O)O | 97 ± 1 | -103 ± 1 |
| nitrone | CN1CC/C(=C/O)O1 | 27 ± 2 | -201 ± 2 |
| isoprene | C=C(C)C(C)C(=C)C=O | 116 ± 2 | -198 ± 2 |
| furan | O/C=C1\C[C@H]2C=C[C@@H]1O2 | 76 ± 2 | -112 ± 2 |
| phenol | O=C1C=CC=CC1C/C=C\O | 137 ± 2 | -89 ± 2 |
| methylenetrimethylphosphorane | C=C=COP(C)(C)(C)C | -29 ± 3 | -110 ± 3 |
| methyl vinyl ether | C=C(C=O)C(C)OC | 104 ± 1 | -208 ± 1 |
| hydrogen bromide | Br.C=CC=O | 27 ± 2 | -103 ± 2 |
| hydroxylamine | C=CC=O.[NH3+][O-] | 55 ± 2 | -1 ± 2 |
| aniline | C=C[C@H](O)[C@H]1C=CC=CC1=N | 159 ± 3 | -55 ± 3 |
| phosphoric acid | C=C=COP(O)(O)(O)O | 39 ± 3 | 20 ± 3 |
| dimethylborane | CB(C)C/C=C/O | -4 ± 2 | -202 ± 2 |